Easiest computed reactions found for C=C/C=C/[SiH3], by partner (gas phase, no zero-point energy; reactants and products apart; closed-shell steps only; machine-learned potential, ±0.6 kcal/mol)

| partner | products | barrier (kcal/mol) | reaction energy (kcal/mol) |
|---|---|---|---|
| methanethiol | CSC/C=C\C[SiH3] | 32.7 | -19.2 |
| imidazole | [SiH3][C@H]1C=CC[C@@H]2N=CN[C@H]12 | 30.6 | -18.1 |
| trimethylamine | CN(C)CC/C=C\C[SiH3] | 62.8 | -20.0 |
| methylamine | C/C=C\C([SiH3])NC | 36.9 | -11.7 |
| nitrone | C=C[C@H]1ON(C)C[C@@H]1[SiH3] | 12.3 | -25.7 |
| isoprene | C=C[C@]1(C)CC=C[C@@H]([SiH3])C1 | 27.3 | -36.2 |
| ethanol | C=CC=C.CCO[SiH3] | 41.0 | -20.8 |
| dimethylborane | C=CCC([SiH3])B(C)C | 3.6 | -31.0 |
| acetic acid | C=CC(C[SiH3])OC(C)=O | 33.5 | -11.0 |
| hydrogen sulfide | C/C=C\C([SiH3])S | 34.6 | -16.5 |